Isomers by computed energy, kcal/mol (gas phase, no zero-point energy; best shapes found; machine-learned potential)

B1CCC=N1  0.0
BCCC#N  18.8 ± 0.3
BN=C1CC1  30.9 ± 0.4
BC1CC1=N  51.2 ± 0.3

C=CCC(=O)C(F)Cl  0.0
C=C(CC=O)C(F)Cl  0.5 ± 0.6
C=COC(=C)C(F)Cl  16.7 ± 0.6

C#CCB1CCCC1  0.0
C=C=CBCCC=C  20.0 ± 0.6
C#CCBCCC=C  26.6 ± 0.6

COc1ccc(/C(CF)=N/O)cc1  0.0
COc1ccc(/C(CF)=N\O)cc1  0.2 ± 0.9
COc1ccc(C(CF)N=O)cc1  16.4 ± 0.9